Easiest reactions found, calculated (gas phase, no zero-point energy; products apart; machine-learned potential)

Start: PCOC1N=C2CPCN1S2

| product | barrier (kcal/mol) | reaction energy (kcal/mol) | kind |
|---|---|---|---|
| PCO[C@H]1N[C@]23CP2CN1S3 | 36.1 ± 2.1 | 25.6 ± 0.8 |  |
| C=C1NC(OCP)N(C=P)S1 | 46.9 ± 0.8 | -6.2 ± 0.8 |  |
| C=P.OC1N=C2CPCN1S2 | 54.1 ± 0.8 | 11.5 ± 0.8 |  |
| C1=NC2CPCN1S2.O=CP | 58.8 ± 0.8 | -10.8 ± 0.8 |  |